Calculated barriers for different R in [R]C#C with 1,3-butadiene ([4+2] cycloaddition) (electronic energies, gas phase; relative to separate molecules; lowest routes found; from a machine-learned potential)

R = chloromethyl: C#CCCl.C=CC=C → ClCC1=CCC=CC1

| R | barrier (eV) | reaction energy (eV) |
|---|---|---|
| 2-hydroxyethyl | 1.07 ± 0.02 | -2.54 ± 0.02 |
| mercapto | 0.96 ± 0.02 | -2.70 ± 0.02 |
| H | 1.03 ± 0.01 | -2.60 ± 0.01 |
| chloromethyl | 0.96 ± 0.02 | -2.73 ± 0.02 |
| cyclobutyl | 1.09 ± 0.02 | -2.54 ± 0.02 |
| oxiranyl | 0.98 ± 0.02 | -2.72 ± 0.02 |